Loss of carbon dioxide, calculated (electronic energies, gas phase; products apart; closed-shell steps only; ±0.5 kcal/mol)

reaction energy in kcal/mol
CC(Br)C/C=N\C(=O)O | CC(Br)CC=N.O=C=O | -6.3
C/C=C(/C#CO)C(=O)O | CC=C=C=CO.O=C=O | -6.8
C/C=C(/C#CO)C(=O)O | C/C=C/C#CO.O=C=O | -6.1
CC(C)(CS)C(=O)O | CC(C)CS.O=C=O | -3.6